Lowest calculated barriers found (electronic energies, gas phase; products apart; closed-shell steps only)

CCC(C)CC=O
  C/C=C/C.C=CO   activation energy 60.2 ± 0.3 kcal/mol, energy change 30.7 ± 0.3 kcal/mol
  C=CCC.C=CO   activation energy 60.9 ± 0.3 kcal/mol, energy change 33.2 ± 0.3 kcal/mol
  C/C=C\C.C=CO   activation energy 61.3 ± 0.3 kcal/mol, energy change 31.7 ± 0.3 kcal/mol
  CCC(C)/C=C/O   activation energy 70.2 ± 0.3 kcal/mol, energy change 7.9 ± 0.3 kcal/mol
  C=C(C)CC.C=O   activation energy 70.3 ± 0.3 kcal/mol, energy change 29.0 ± 0.3 kcal/mol
  CCC(C)/C=C\O   activation energy 73.5 ± 0.3 kcal/mol, energy change 7.4 ± 0.3 kcal/mol
O=CC[C@@H](CCl)C[C@@H]1CO1
  C=C(CC=O)CC1CO1.Cl   activation energy 60.3 ± 0.7 kcal/mol, energy change 17.8 ± 0.7 kcal/mol
  O=CCCC(CCl)CC=O   activation energy 61.0 ± 2.1 kcal/mol, energy change -20.0 ± 0.7 kcal/mol
  O=CCC(/C=C/CO)CCl   activation energy 62.7 ± 0.7 kcal/mol, energy change -9.8 ± 0.7 kcal/mol
  C=CO.Cl/C=C\CC1CO1   activation energy 65.2 ± 0.7 kcal/mol, energy change 32.6 ± 0.7 kcal/mol
  CC(=O)CC(CCl)CC=O   activation energy 68.2 ± 2.1 kcal/mol, energy change -29.3 ± 0.7 kcal/mol
  O/C=C/[C@@H](CCl)C[C@@H]1CO1   activation energy 70.3 ± 0.7 kcal/mol, energy change 7.2 ± 0.7 kcal/mol
CCC(CCl)CC=O
  C=C(CC)CC=O.Cl   activation energy 62.2 ± 0.6 kcal/mol, energy change 18.7 ± 0.6 kcal/mol
  C/C=C/CCl.C=CO   activation energy 62.9 ± 0.6 kcal/mol, energy change 32.6 ± 0.6 kcal/mol
  C=CO.CC/C=C\Cl   activation energy 63.2 ± 0.6 kcal/mol, energy change 33.5 ± 0.6 kcal/mol
  C/C=C\CCl.C=CO   activation energy 64.1 ± 0.6 kcal/mol, energy change 34.0 ± 0.6 kcal/mol
  C=C(CC)CCl.C=O   activation energy 73.5 ± 0.6 kcal/mol, energy change 31.2 ± 0.6 kcal/mol
  CCC(/C=C/O)CCl   activation energy 73.7 ± 0.6 kcal/mol, energy change 11.6 ± 0.6 kcal/mol
  CCC(Cl)CCC=O   activation energy 76.5 ± 0.6 kcal/mol, energy change -0.9 ± 0.6 kcal/mol
  O[C@@H]1CC[C@H](CCl)C1   activation energy 83.0 ± 0.6 kcal/mol, energy change -5.6 ± 0.6 kcal/mol
  C[C@@H]1[C@H](CCl)C[C@@H]1O   activation energy 90.7 ± 0.6 kcal/mol, energy change 12.7 ± 0.6 kcal/mol
  CC/C=C/C=O.CCl   activation energy 92.8 ± 2.1 kcal/mol, energy change 21.7 ± 0.6 kcal/mol
  CC(CCl)CCC=O   activation energy 99.8 ± 0.6 kcal/mol, energy change 1.2 ± 0.6 kcal/mol
C=CCC(CC=O)c1ccc(C)cc1
  Cc1ccc([C@@H]2C=CO[C@@H](C)C2)cc1   activation energy 49.0 ± 0.6 kcal/mol, energy change -10.2 ± 0.6 kcal/mol